Computed reactant, transition state and product (gas phase, no zero-point energy; ±3 kJ/mol)

CC1(Br)CC=C(Cl)ON1 → Br.CC1=NOC(Cl)=CC1 (loss of hydrogen bromide)

Start (Å)
C 0.13 -0.02 -2.11
C 0.06 -0.34 -0.63
Br -0.16 -2.31 -0.44
C -1.10 0.35 0.07
C -0.87 0.40 1.55
C 0.31 0.06 2.06
Cl 0.65 -0.01 3.74
O 1.40 -0.32 1.35
N 1.28 0.11 -0.02
H -0.78 -0.36 -2.59
H 0.24 1.05 -2.24
H 0.98 -0.53 -2.57
H -2.03 -0.18 -0.16
H -1.18 1.36 -0.34
H -1.66 0.71 2.22
H 2.07 -0.37 -0.43

Saddle point (Å), 103 kJ/mol above the start
C -0.31 0.73 -1.89
C -0.11 0.35 -0.47
Br 2.37 -1.08 -1.44
C -1.06 -0.57 0.20
C -0.60 -0.90 1.59
C 0.46 -0.30 2.11
Cl 1.10 -0.58 3.66
O 1.22 0.67 1.48
N 0.86 0.90 0.18
H -0.38 -0.17 -2.48
H 0.52 1.32 -2.27
H -1.24 1.30 -1.95
H -2.06 -0.13 0.19
H -1.10 -1.47 -0.42
H -1.11 -1.65 2.17
H 1.68 1.20 -0.34

Product (Å), 17 kJ/mol from the start
C -0.32 0.25 -1.90
C -0.18 0.12 -0.42
Br 3.70 1.19 -1.73
C -1.37 -0.31 0.38
C -0.92 -0.78 1.73
C 0.28 -0.43 2.15
Cl 0.93 -0.84 3.68
O 1.18 0.30 1.45
N 0.98 0.40 0.05
H -0.56 -0.73 -2.33
H 0.59 0.63 -2.36
H -1.15 0.92 -2.13
H -2.07 0.53 0.45
H -1.89 -1.10 -0.16
H -1.55 -1.40 2.35
H 2.58 0.87 -0.88

Changing bonds at start, saddle and product (Å; atoms numbered as listed): C2–Br3 2.00, 3.02, 4.23; N9–H16 1.01, 1.02, 1.92; Br3–H16 2.96, 2.63, 1.44


COC(=O)N1CC1Br → COC(=O)/N=C/CBr

Start (Å)
C -1.86 0.17 -0.35
N -0.59 0.89 -0.39
C -1.58 1.32 0.55
C 0.58 0.31 0.10
O 1.22 0.74 1.02
O 0.91 -0.75 -0.65
C 2.16 -1.35 -0.28
Br -2.39 3.01 0.25
H -2.49 0.31 -1.21
H -1.86 -0.82 0.09
H -1.38 1.15 1.60
H 2.30 -2.16 -0.98
H 2.12 -1.72 0.74
H 2.96 -0.63 -0.37

Saddle point (Å), 207 kJ/mol above the start
C -2.64 0.03 0.29
N -0.67 0.39 -0.45
C -1.48 0.79 0.57
C 0.64 0.10 -0.03
O 1.14 0.41 1.03
O 1.28 -0.55 -1.00
C 2.64 -0.87 -0.69
Br -2.49 2.72 0.37
H -2.96 -0.02 -0.74
H -3.16 -0.54 1.05
H -1.10 0.88 1.58
H 3.03 -1.35 -1.58
H 2.68 -1.54 0.16
H 3.20 0.03 -0.46

Product (Å), -65 kJ/mol from the start
C -2.82 0.67 0.25
N -0.61 0.05 -0.39
C -1.38 0.45 0.54
C 0.75 -0.10 0.01
O 1.25 0.28 1.04
O 1.41 -0.73 -0.96
C 2.80 -0.94 -0.69
Br -3.21 2.55 0.54
H -3.05 0.44 -0.78
H -3.46 0.12 0.93
H -1.02 0.64 1.55
H 3.20 -1.41 -1.58
H 2.92 -1.58 0.17
H 3.29 0.01 -0.50

Changing bonds at start, saddle and product (Å; atoms numbered as listed): C1–N2 1.46, 2.14, 2.38; C3–Br8 1.91, 2.18, 2.79; C1–Br8 2.96, 2.69, 1.95


C=C(C)NOC(=O)NSCS → CC(=N)COC(=O)NSCS ([3,3] sigmatropic shift)

Start (Å)
C 2.03 0.83 -1.17
C 0.95 0.20 -1.64
C 0.91 -1.23 -2.05
N -0.25 0.93 -1.89
O -1.33 0.30 -1.16
C -1.42 0.76 0.12
O -0.84 1.74 0.53
N -2.25 -0.05 0.83
S -2.40 0.11 2.50
C -0.68 -0.06 3.05
S 0.25 -1.41 2.30
H 1.98 1.87 -0.86
H 2.99 0.33 -1.13
H 1.90 -1.68 -1.96
H 0.56 -1.32 -3.08
H 0.22 -1.80 -1.42
H -0.18 1.86 -1.48
H -2.39 -0.97 0.45
H -0.16 0.88 2.89
H -0.75 -0.25 4.12
H 0.76 -0.68 1.30

Saddle point (Å), 125 kJ/mol above the start
C 1.31 1.40 -0.72
C 0.70 0.57 -1.65
C 0.97 -0.90 -1.73
N -0.30 1.04 -2.39
O -1.84 0.96 -1.13
C -1.38 0.89 0.06
O -0.54 1.66 0.57
N -1.80 -0.23 0.79
S -1.78 -0.26 2.47
C -0.07 -0.71 2.78
S 0.47 -2.29 2.09
H 1.15 2.46 -0.76
H 2.06 1.03 -0.04
H 1.75 -1.21 -1.04
H 1.26 -1.18 -2.74
H 0.06 -1.45 -1.49
H -0.38 2.05 -2.28
H -2.48 -0.81 0.33
H 0.57 0.10 2.44
H 0.01 -0.79 3.86
H 0.16 -1.98 0.83

Product (Å), -153 kJ/mol from the start
C 0.10 1.96 -0.53
C 0.84 1.20 -1.61
C 1.46 -0.11 -1.24
N 1.01 1.68 -2.78
O -2.01 0.44 -0.93
C -1.49 0.40 0.15
O -0.41 1.11 0.51
N -1.92 -0.41 1.17
S -1.23 -0.59 2.69
C 0.16 -1.67 2.32
S -0.25 -3.25 1.56
H -0.71 2.53 -0.97
H 0.79 2.62 -0.02
H 2.08 -0.01 -0.35
H 2.07 -0.46 -2.07
H 0.69 -0.85 -1.03
H 0.51 2.56 -2.89
H -2.69 -1.01 0.92
H 0.89 -1.13 1.71
H 0.61 -1.89 3.28
H -0.62 -2.75 0.37

Bond lengths, start to saddle to product (Å; atoms in order): N4–O5 1.44, 1.98, 3.75; C1–O7 3.46, 2.26, 1.43